Lowest calculated barriers found (electronic energies, gas phase; products apart; ±2 kJ/mol)

**CC(CSN)C(N)=O**
→ C[C@H]1CSN[C@@]1(N)O: activation energy 190 kJ/mol, energy change +35 kJ/mol
→ CC(CSN)C(=N)O: activation energy 191 kJ/mol, energy change +47 kJ/mol  ([1,3] hydrogen shift)
→ C[C@H]1CSN[C@]1(N)O: activation energy 211 kJ/mol, energy change +37 kJ/mol
→ CC1CSNC1=O.N: activation energy 223 kJ/mol, energy change +37 kJ/mol  (loss of ammonia)
→ CC(=C=O)CSN.N: activation energy 331 kJ/mol, energy change +160 kJ/mol  (loss of ammonia)
→ CCCSN.N=C=O: activation energy 367 kJ/mol, energy change +72 kJ/mol  (loss of isocyanic acid)